Easiest reactions found, calculated (electronic energies, gas phase; products apart)

Start: CC(C)(ON)/C(NN)=C(/O)F

| product | barrier (kcal/mol) | reaction energy (kcal/mol) | kind |
|---|---|---|---|
| CC(C)(ON)C(NN)C(=O)F | 32.1 ± 0.8 | -22.5 ± 0.8 |  |
| CC(C)=C(NN)C(O)F.N=O | 52.8 ± 0.8 | 25.4 ± 0.8 |  |
| CC(C)(O[NH-])/C(=[NH+]\N)C(O)F | 53.1 ± 0.8 | 48.0 ± 2.2 | [1,5] hydrogen shift |

Start: C=CC1=NC(CCC)SC1

| product | barrier (kcal/mol) | reaction energy (kcal/mol) | kind |
|---|---|---|---|
| C=CC1(/N=C/CCC)CS1 | 46.0 ± 0.7 | 22.5 ± 0.7 | [1,3] shift of a group |
| C=CC(C=S)/N=C/CCC | 63.2 ± 0.7 | 28.6 ± 0.7 |  |
| C=CC(=C/S)/N=C/CCC | 64.9 ± 0.7 | 20.7 ± 0.7 |  |
| C=C[C-]1CSC(CCC)=[NH+]1 | 71.9 ± 0.7 | 33.2 ± 0.7 | [1,2] hydrogen shift |
| C=C=C=NC(CCC)SC | 109.7 ± 0.7 | 48.1 ± 0.7 |  |

Start: CC1(BS)C=CN([SiH3])N1

| product | barrier (kcal/mol) | reaction energy (kcal/mol) | kind |
|---|---|---|---|
| CC(=N)C(BS)/C=N/[SiH3] | 34.2 ± 0.6 | -16.9 ± 0.6 |  |
| B=S.CC1=CCN([SiH3])N1 | 40.3 ± 0.6 | 15.4 ± 0.6 |  |
| CC1(BS)CC=[N+]([SiH3])[N-]1 | 51.7 ± 0.6 | 12.4 ± 0.6 | hydrogen shift |
| CC12CC=[N+]([SiH3])N1[BH-]2S | 53.9 ± 0.6 | 7.6 ± 0.6 |  |
| CC1(BS)C[C]N([SiH3])N1 | 62.7 ± 0.6 | 26.4 ± 0.6 | [1,2] hydrogen shift |

Start: N#CC(N)=O

| product | barrier (kcal/mol) | reaction energy (kcal/mol) | kind |
|---|---|---|---|
| [C-]#[N+]C(N)=O | 46.8 ± 0.3 | 15.8 ± 0.3 | [1,2] shift of a group |
| N#CC(=N)O | 48.7 ± 0.3 | 11.6 ± 0.3 | [1,3] hydrogen shift |
| N=C=O.[C-]#[NH+] | 62.4 ± 0.4 | 27.6 ± 0.4 | loss of isocyanic acid |
| C#N.N=C=O | 64.7 ± 0.4 | 12.3 ± 0.3 | loss of hydrogen cyanide |
| N#CN.[C-]#[O+] | 87.1 ± 0.4 | 14.8 ± 0.3 | loss of carbon monoxide |